Lowest calculated barriers found (gas phase, no zero-point energy; products apart; closed-shell steps only; machine-learned potential, ±3 kJ/mol)

From C/C=N\COC(O)S

| product | barrier (kJ/mol) | reaction energy (kJ/mol) |
|---|---|---|
| C/C=N\COC=O.S | 156 | -9 |
| C=NC(C)S.O=CO | 170 | -30 |
| C/C=N\CO.OC=S | 172 | 30 |
| C=NCC.O=C(O)S | 190 | -47 |
| C/C=N\CO.O=CS | 191 | 26 |
| C=NC(C)O.O=CS | 217 | 18 |


From CNC1=COC=C(N)OC1=O

| product | barrier (kJ/mol) | reaction energy (kJ/mol) |
|---|---|---|
| CNC1=COC([C]N)OC1=O | 234 | 77 |
| CNC1=COCC(=N)OC1=O | 250 | -38 |
| C/N=C1/COC=C(N)OC1=O | 265 | -1 |
| CN1C2=COC=C(N)OC21O | 273 | 209 |
| C=[NH+]C1=C([O-])OC(N)=COC1 | 308 | 65 |


From C=C(N)C(C)(S)C(C)C

| product | barrier (kJ/mol) | reaction energy (kJ/mol) |
|---|---|---|
| C=C(N)C(=C)C(C)C.S | 230 | 76 |
| C=C(N)C(C)=C(C)C.S | 242 | 74 |
| CC(=N)C(C)(S)C(C)C | 261 | -20 |
| C=C(N)C(C)=S.CCC | 293 | 58 |
| CC(C)[C@@]1(S)C[C@]1(C)N | 319 | 36 |